Addition, calculated (gas phase, electronic energies; relative to the pair in contact; closed-shell steps only; from a machine-learned potential)

(reaction energy, barrier; eV)
- C=C1C=CC=[O+]1.O → CC1=[O+]C=CC1O: 0.49 ± 0.01, 1.93 ± 0.01
- C=C1C=CC=[O+]1.O → C=C1[CH+]C(O)CO1: 1.58 ± 0.01, 4.01 ± 0.09
- C=C1C=CC=[O+]1.O → C=C1[CH+]CC(O)O1: 0.98 ± 0.01, 2.24 ± 0.01
- C=C1C=CC=[O+]1.O → CC1=[O+]C(O)C=C1: -0.40 ± 0.01, 2.15 ± 0.02
- C=[N+]([O-])[O-].OB(O)C1CO1 → C=[N+]([O-])O[B-](O)(O)C1CO1: 0.04 ± 0.03, 0.25 ± 0.03
- C=C1C=CC=[O+]1.O → C=C1C=CC(O)[OH+]1: 0.78 ± 0.01, 1.73 ± 0.01